[R]C(O)(COC(F)(F)F)OC (loss of methanol): calculated barriers against R (electronic energies, gas phase; products apart; lowest routes found; ±0.9 kcal/mol)

R = carboxy: COC(O)(COC(F)(F)F)C(=O)O → CO.O=C(O)C(=O)COC(F)(F)F

| R | barrier (kcal/mol) | reaction energy (kcal/mol) |
|---|---|---|
| dimethylamino | 36.6 | 0.2 |
| chloro | 44.0 | 11.2 |
| cyano | 44.6 | 17.3 |
| H | 45.6 | 17.5 |
| cyclopropyl | 46.0 | 11.4 |
| carboxy | 46.5 | 18.9 |
| aminomethyl | 47.7 | 17.8 |
| acetoxy | 48.0 | 13.2 |